Calculated reactions, lowest barriers found (gas phase, electronic energies; relative to separate molecules; closed-shell steps only)

**C=C(N)C1NO1**
→ C=C(N)/C=[NH+]/[O-]: Ea = 43 ± 2 kcal/mol, ΔE = -9 ± 1 kcal/mol  (ring opening)
→ C[C@]1(N)[C@@H]2ON21: Ea = 52 ± 1 kcal/mol, ΔE = 19 ± 1 kcal/mol

* * *

**BCCC(C)S.C=C(Cl)C=N**
→ C[C@H](S)CCB[C@@](C)(Cl)C=N: Ea = 5 ± 1 kcal/mol, ΔE = -33 ± 1 kcal/mol  (addition)
→ BCC[C@H](C)S[C@](C)(Cl)C=N: Ea = 40 ± 2 kcal/mol, ΔE = -19 ± 1 kcal/mol  (addition)